Calculated reactions, lowest barriers found (electronic energies, gas phase; products apart; closed-shell steps only; ±2 kJ/mol)

Start: CC1=CSCOC1=O

| product | barrier (kJ/mol) | reaction energy (kJ/mol) | kind |
|---|---|---|---|
| C=O.CC(=C=O)C=S | 222 | 181 | retro-[4+2] cycloaddition |
| C=C1[C@@H]2SCO[C@]12O | 283 | 225 |  |
| CC(=C=O)CSC=O | 315 | 72 |  |

Start: C/C(F)=N/C1=CCOC1C

| product | barrier (kJ/mol) | reaction energy (kJ/mol) | kind |
|---|---|---|---|
| C=C=NC1=CCOC1C.F | 226 | 126 | loss of hydrogen fluoride |
| C[C@@H]1OC[C@H]2C1=N[C@@]2(C)F | 229 | 97 | ring closure (ring of 4) |
| C=C(F)NC1=CCOC1C | 299 | 45 | [1,3] hydrogen shift |
| C[C@@H](F)/N=C1/C=CO[C@@H]1C | 393 | -16 | [1,5] hydrogen shift |
| C[C@@]1(F)C[C@@H]2OCC=C2N1 | 422 | -17 |  |

Start: NNCOCNO

| product | barrier (kJ/mol) | reaction energy (kJ/mol) | kind |
|---|---|---|---|
| C=NN.OCNO | 248 | 35 |  |
| C=NO.NNCO | 252 | 28 |  |
| N=COCNN.O | 274 | -146 | loss of water |
| NNCOC(N)O | 341 | -170 |  |

Start: CC[C@@H](CCl)[C@H](N)S

| product | barrier (kJ/mol) | reaction energy (kJ/mol) | kind |
|---|---|---|---|
| CC[C@@H](CCl)[C@H]([NH3+])[S-] | 140 | 87 | [1,3] hydrogen shift |
| CCC(C=N)CCl.S | 184 | 63 | loss of hydrogen sulfide |
| CCCCCl.NC=S | 317 | 23 |  |

Start: O[C@@H]1N=COC[C@H]1[SiH3]

| product | barrier (kJ/mol) | reaction energy (kJ/mol) | kind |
|---|---|---|---|
| N=COCC([SiH3])C=O | 186 | 31 |  |
| O=C/N=C\OCC[SiH3] | 356 | 36 |  |

Start: CNC/C=C\NOC

| product | barrier (kJ/mol) | reaction energy (kJ/mol) | kind |
|---|---|---|---|
| C=O.CNCCC=N | 145 | -100 | loss of formaldehyde |